Computed reactions and their energies (electronic energies, gas phase; products apart; closed-shell steps only)

CN[C@H]1[C@@H]2CN[C@@]21F

| product | reaction energy (eV) |
|---|---|
| C=CC(NC)C(=N)F | -1.42 ± 0.02 |
| CNCC1(F)C=CN1 | -0.40 ± 0.02 |


CC1=CC(N)CC(C)=C1Cl

| product | reaction energy (eV) |
|---|---|
| CC1=C(Cl)C(C)CC(N)=C1 | -0.26 ± 0.03 |
| CC1=C(Cl)[C@H](C)C[C@H]2N[C@@H]12 | +0.62 ± 0.03 |
| CC1=C=C(C)CC(N)=C1.Cl | +2.31 ± 0.03 |
| C=C(C)/C(Cl)=C(/C)CC=N | +0.86 ± 0.03 |
| CC(C)=C(Cl)/C(C)=C\C=N | +0.62 ± 0.03 |


NC/[NH+]=C/C1CCC1

| product | reaction energy (eV) |
|---|---|
| [NH3+]C/N=C/C1CCC1 | +0.37 ± 0.02 |


CCC(C)(C)CC(C)C

| product | reaction energy (eV) |
|---|---|
| C.CC/C(C)=C\C(C)C | +0.71 ± 0.02 |


C=CC(OC(=O)N=C)C(=C)Cl

| product | reaction energy (eV) |
|---|---|
| C=NC(=O)OC/C=C/C(=C)Cl | -0.21 ± 0.03 |
| C=CC(=O)C(=C)Cl.CN=C=O | +0.03 ± 0.03 |
| C=C[C@H]1OC2=NCC[C@]1(Cl)O2 | +1.09 ± 0.03 |
| C=C[C@H]1OC2=NCC[C@@]1(Cl)O2 | +1.14 ± 0.03 |
| C=CC(=O)C(Cl)CC(=O)N=C | -0.52 ± 0.03 |
| C=C(Cl)[C@H]1OC2=NC[C@@H]1CO2 | +2.16 ± 0.03 |
| C=C=C(C=C)OC(=O)N=C.Cl | +1.29 ± 0.03 |
| C=C(Cl)C1C=CCN=C(O)O1 | -0.15 ± 0.03 |


C[C@]1(N)CC[C@]1(Br)N=O

| product | reaction energy (eV) |
|---|---|
| C=C(N)CC/C(Br)=N\O | -0.74 ± 0.03 |
| CC1(N)CCC(Br)=NO1 | -1.34 ± 0.03 |